Calculated reactions, lowest barriers found (electronic energies, gas phase; reactants and products apart; from a machine-learned potential, ±1 kcal/mol)

From CC(=O)O.CP(C)c1ccc[nH]1
- CC(=O)OC1CC=C(P(C)C)N1: activation energy 33.5 kcal/mol, ΔE = +6.0 kcal/mol  (addition)
- CC(=O)OC1C=C(P(C)C)NC1: activation energy 38.2 kcal/mol, ΔE = +9.3 kcal/mol  (addition)
- CC(=O)n1cccc1P(C)C.O: activation energy 52.6 kcal/mol, ΔE = +4.5 kcal/mol

From N#Cc1ccc[nH]1.Nc1ccccc1
- N=C1C=CC=CC1C(=N)c1ccc[nH]1: activation energy 39.6 kcal/mol, ΔE = +15.2 kcal/mol  (addition)
- N#CC1=C[C@@H]([C@H]2C=CC=CC2=N)CN1: activation energy 55.4 kcal/mol, ΔE = +29.7 kcal/mol  (addition)

From Nc1ccccc1.O=Cc1ccc[nH]1
- NC1=C[C@@H]2C=C[C@H]1[C@H](c1ccc[nH]1)O2: activation energy 40.6 kcal/mol, ΔE = +25.9 kcal/mol  ([4+2] cycloaddition)
- N=C1C=CC=C[C@@H]1[C@]1(C=O)CC=CN1: activation energy 50.5 kcal/mol, ΔE = +34.7 kcal/mol  (addition)
- N=C1C=CC=C[C@@H]1[C@H]1CC=C(C=O)N1: activation energy 51.7 kcal/mol, ΔE = +29.1 kcal/mol  (addition)
- NC1=CC=CC[C@@H]1[C@H]1C=NC(C=O)=C1: activation energy 65.0 kcal/mol, ΔE = +32.4 kcal/mol  (addition)